Calculated reactions (gas phase, electronic energies; relative to separate molecules; closed-shell steps only)

reactant: C=C/C(CCCl)=[O+]\C(C)=O
product: CC1=[O+]CC=C(CCCl)O1
barrier: 9 ± 1 kcal/mol

reactant: C=C/C(CCCl)=[O+]\C(C)=O
product: C=C=C(CCCl)OC(C)=[OH+]
barrier: 32 ± 1 kcal/mol

reactant: C=C/C(CCCl)=[O+]\C(C)=O
product: C=CC(C=C)=[O+]C(C)=O.Cl
barrier: 44 ± 1 kcal/mol

reactant: C=C/C(CCCl)=[O+]\C(C)=O
product: C=C=[O+]CCC(=O)CCCl
barrier: 51 ± 1 kcal/mol

reactant: C#CC=C=CC(=C)O
product: OC1=CC2=CC2=CC1
barrier: 38 ± 1 kcal/mol

reactant: C#CC=C=CC(=C)O
product: OC12C=C1C=C=CC2
barrier: 49 ± 1 kcal/mol

reactant: C#CC=C=CC(=C)O
product: C#CCC#C.C=C=O
barrier: 53 ± 1 kcal/mol

reactant: C#CC=C=CC(=C)O
product: C=C1C=CC=C=CO1
barrier: 93 ± 1 kcal/mol

reactant: CC1CN=CC(=C=N)S1
product: CC1C=NC=C(C=N)S1
barrier: 60 ± 1 kcal/mol

reactant: CC1CN=CC(=C=N)S1
product: C=CC/N=C\C(=S)C=N
barrier: 61 ± 1 kcal/mol

reactant: CC1CN=CC(=C=N)S1
product: C[C@H]1CN=C[C@@]2(C=N2)S1
barrier: 62 ± 1 kcal/mol

reactant: CC1CN=CC(=C=N)S1
product: C[C@H]1CN=C[C@]2(C=N2)S1
barrier: 63 ± 1 kcal/mol

reactant: CC(C)(F)/N=C/F
product: CC(C)=N[C]F.F
barrier: 51 ± 1 kcal/mol

reactant: CC(C)(F)/N=C/F
product: C=C(C)/N=C/F.F
barrier: 65 ± 1 kcal/mol

reactant: CC(C)(F)/N=C/F
product: C=C(C)F.N=CF
barrier: 80 ± 1 kcal/mol

reactant: C=C/N=C1/COC(O)=N1
product: C=C/N=C1/COC(=O)N1
barrier: 41 ± 1 kcal/mol

reactant: C=C/N=C1/COC(O)=N1
product: C=CNc1coc(O)n1
barrier: 72 ± 1 kcal/mol

reactant: C=C/N=C1/COC(O)=N1
product: OC12CC=NC(=N1)CO2
barrier: 80 ± 1 kcal/mol

reactant: C[C@H]1C[C@@](O)(CCP)P1C
product: C=CCC(O)(CCP)PC
barrier: 60 ± 2 kcal/mol

reactant: C[C@H]1C[C@@](O)(CCP)P1C
product: C=C[C@]1(O)C[C@H](C)P1C.P
barrier: 76 ± 1 kcal/mol

reactant: C[C@H]1C[C@@](O)(CCP)P1C
product: CC(C)P(C)C(=O)CCP
barrier: 81 ± 1 kcal/mol

reactant: C[C@H]1C[C@@](O)(CCP)P1C
product: CC1CC(=O)P1C.CCP
barrier: 88 ± 1 kcal/mol

reactant: F/C=C1\OC1=S.FC1PCSS1
product: O=C(/C=C\F)SP1CSSC1F
barrier: 21 ± 1 kcal/mol

reactant: CCC(C)B(C)C=O
product: CCC(C)[BH-](C)C#[O+]
barrier: 9 ± 1 kcal/mol

reactant: CCC(C)B(C)C=O
product: CC[C@H](C)[C@H]1OB1C
barrier: 45 ± 1 kcal/mol

reactant: CCC(C)B(C)C=O
product: CB1COCCC1C
barrier: 76 ± 1 kcal/mol

reactant: C=C(O)PCO.NC1=C(Br)CN1
product: C[C@](O)(PCO)[C@@]1(Br)CNC1=N
barrier: 31 ± 1 kcal/mol

reactant: C=C(O)PCO.NC1=C(Br)CN1
product: N[C@H]1NC[C@]1(Br)CC(=O)PCO
barrier: 35 ± 2 kcal/mol

reactant: C=C(O)PCO.NC1=C(Br)CN1
product: C[C@](O)(PCO)[C@]1(Br)CNC1=N
barrier: 35 ± 1 kcal/mol

reactant: CC(S)(Cl)CS.C[C@H]1O[C@@]1(C)Br
product: C[C@@H](S[C@](C)(Cl)CS)[C@@](C)(O)Br
barrier: 43 ± 1 kcal/mol

reactant: C=C=C=CSS.C=CC1(N)OS1
product: N[C@]1([C@@H]2CC#C[C@H](SS)C2)OS1
barrier: 28 ± 1 kcal/mol

reactant: C=C=C=CSS.C=CC1(N)OS1
product: N/C(=C\CCC#C/C=[S+]/S)O[S-]
barrier: 30 ± 2 kcal/mol

reactant: CCC(C)(Cl)OC1=CC1
product: C/C=C(/C)OC1=CC1.Cl
barrier: 43 ± 1 kcal/mol

reactant: CCC(C)(Cl)OC1=CC1
product: C=C(Cl)CC.O=C1CC1
barrier: 47 ± 1 kcal/mol

reactant: CCC(C)(Cl)OC1=CC1
product: C/C=C(/C)Cl.O=C1CC1
barrier: 48 ± 1 kcal/mol

reactant: CCC(C)(Cl)OC1=CC1
product: C/C=C(\C)Cl.O=C1CC1
barrier: 48 ± 1 kcal/mol